[1,2] shift of a group: 9 computed examples (gas phase, electronic energies; closed-shell steps only)

(barrier; kJ/mol)
CC[SiH2]OC(C)(C=O)SOO → CC[SiH2]OC(C)(C=O)S(=O)O: 68 ± 9
CCP(C=O)C(C)O → CC=P(O)(C=O)CC: 265 ± 2
O=C1C=CC([O-])(O)C(Br)=C1 → O=C1C(Br)=CC([O-])=CC1O: 66 ± 3
CNO/C(ON)=C(/N)NCO → CNC([O-])(ON)/C(N)=[NH+]/CO: 52 ± 3
CC#CC#CC#N → [C-]#[N+]C#CC#CC: 274 ± 2
[NH3+]C[N+](=O)[O-] → [NH3+]CON=O: 279 ± 2
C[SiH](O)P(N)C#N → C[SiH](O)[NH2+]P=C=[N-]: 111 ± 2
O=C(O)CC(=O)[N+](=O)[O-] → O=NOC(=O)CC(=O)O: 129 ± 3
CC1(N=O)C=C(O)C1=S → CC1=[N+]([O-])C(=S)C(O)=C1: 83 ± 3